Easiest reactions found, calculated (gas phase, electronic energies; relative to separate molecules; closed-shell steps only; ±4 kJ/mol)

{
  "reactant": "C=C=NOC=C.N#C/N=N\\CO",
  "reactions_kj_mol": [
    {
      "product": "C=CO/N=C(\\C)OC/N=N\\C#N",
      "reaction_energy": -171,
      "barrier": 205,
      "type": "addition"
    }
  ]
}